Easiest reactions found, calculated (gas phase, electronic energies; products apart; closed-shell steps only; from a machine-learned potential)

Start: C=CO[C@@H](O)S[C@H](N)NN
- CC=O.NNC(N)SC=O: ΔE -5.7 ± 0.7 kcal/mol; barrier 30.0 ± 0.7 kcal/mol
- C=CO.NNC(N)SC=O: ΔE 3.6 ± 0.7 kcal/mol; barrier 44.9 ± 0.7 kcal/mol

---

Start: C=CC(S)CC(C=C)S(C)=O
- C=CC(S)C/C=C/C.C=S=O: ΔE 14.9 ± 0.8 kcal/mol; barrier 38.2 ± 0.8 kcal/mol
- CC1CC=C(S)CC1S(C)=O: ΔE -27.1 ± 0.8 kcal/mol; barrier 49.9 ± 0.8 kcal/mol
- C=CC(S)C/C(=C\[CH2-])[S+](C)O: ΔE 21.0 ± 0.8 kcal/mol; barrier 52.3 ± 0.8 kcal/mol
- C=C[C-](S)CC(C=C)[S+](C)O: ΔE 49.0 ± 0.8 kcal/mol; barrier 52.4 ± 0.8 kcal/mol
- C=CC1CC(S(C)=O)C(C)S1: ΔE -20.2 ± 0.8 kcal/mol; barrier 52.6 ± 0.8 kcal/mol
- C=CC1CC(S(C)=O)CCS1: ΔE -21.7 ± 0.8 kcal/mol; barrier 60.9 ± 2.1 kcal/mol
- C=CC1CC(S)CCO[S+]1[CH2-]: ΔE 23.1 ± 0.8 kcal/mol; barrier 70.3 ± 0.8 kcal/mol
- C=CC(CC(C=C)[SH]=O)SC: ΔE 6.3 ± 0.8 kcal/mol; barrier 92.5 ± 1.4 kcal/mol
- C#C.C=CC(S)C[CH-][S+](C)O: ΔE 65.1 ± 0.8 kcal/mol; barrier 94.9 ± 0.8 kcal/mol

---

Start: CC1=C(Br)CC(=S)O1
- CC(=O)/C(Br)=C\C=S: ΔE 11.4 ± 0.6 kcal/mol; barrier 49.9 ± 0.6 kcal/mol
- CC(=O)C1(Br)CC1=S: ΔE 28.0 ± 0.6 kcal/mol; barrier 52.7 ± 0.6 kcal/mol
- CC(=O)C(Br)C=C=S: ΔE 13.5 ± 0.6 kcal/mol; barrier 58.5 ± 0.6 kcal/mol
- C=C1O[C@@]2(S)C[C@@]12Br: ΔE 47.5 ± 0.6 kcal/mol; barrier 76.7 ± 0.6 kcal/mol
- C=C=C(Br)CC(=O)S: ΔE 23.0 ± 0.6 kcal/mol; barrier 81.2 ± 0.6 kcal/mol

---

Start: O=[N+]([O-])O[C@@H]1C[C@@H](C(F)(F)F)CO1
- O=C1CC(C(F)(F)F)CO1.O=NO: ΔE -33.9 ± 0.9 kcal/mol; barrier 45.5 ± 1.0 kcal/mol
- FC(F)(F)C1C[C]OC1.O=[N+]([O-])O: ΔE 60.7 ± 0.9 kcal/mol; barrier 46.0 ± 0.9 kcal/mol

---

Start: COCC(Br)CCB(O)O
- Br.COC/C=C/CB(O)O: ΔE 19.7 ± 0.7 kcal/mol; barrier 52.4 ± 0.7 kcal/mol
- Br.CO/C=C/CCB(O)O: ΔE 18.2 ± 0.8 kcal/mol; barrier 53.2 ± 0.7 kcal/mol
- COC(CBr)CCB(O)O: ΔE 1.0 ± 0.7 kcal/mol; barrier 55.3 ± 0.8 kcal/mol
- CO.OB(O)C/C=C/CBr: ΔE 14.3 ± 0.7 kcal/mol; barrier 67.1 ± 0.7 kcal/mol
- C=C(Br)CCB(O)O.CO: ΔE 17.1 ± 0.7 kcal/mol; barrier 72.8 ± 0.7 kcal/mol
- CC[C@@H](Br)[C@H](OC)B(O)O: ΔE 1.6 ± 0.7 kcal/mol; barrier 85.8 ± 0.8 kcal/mol
- C.O=CC(Br)CCB(O)O: ΔE 0.3 ± 0.7 kcal/mol; barrier 90.2 ± 2.1 kcal/mol
- C=O.CC(Br)CCB(O)O: ΔE 4.7 ± 0.7 kcal/mol; barrier 90.4 ± 2.1 kcal/mol
- C[C@@H](C[C@H](Br)CO)B(O)O: ΔE -10.3 ± 0.7 kcal/mol; barrier 95.3 ± 2.1 kcal/mol

---

Start: N[C@@H](S)[C@@H](O)CCNO
- [NH3+][C@@H]([S-])[C@@H](O)CCNO: ΔE 15.0 ± 0.6 kcal/mol; barrier 29.3 ± 0.6 kcal/mol
- N=CC(O)CCNO.S: ΔE 16.6 ± 0.6 kcal/mol; barrier 41.2 ± 0.6 kcal/mol
- N=CC[C@H](O)[C@@H](N)S.O: ΔE -24.7 ± 0.6 kcal/mol; barrier 59.3 ± 0.6 kcal/mol
- N[C@H](O)[C@H](S)CCNO: ΔE -2.7 ± 0.6 kcal/mol; barrier 68.8 ± 0.7 kcal/mol
- NC(S)/C=C/CNO.O: ΔE 17.4 ± 0.6 kcal/mol; barrier 74.1 ± 0.6 kcal/mol
- NCS.O=CCCNO: ΔE 18.8 ± 0.6 kcal/mol; barrier 92.0 ± 0.6 kcal/mol